Loss of ammonia, calculated (gas phase, electronic energies; products apart; closed-shell steps only; from a machine-learned potential, ±3 kJ/mol)

(barrier, reaction energy; kJ/mol)
- NC1CNC2=C1CC2 → C1=C2CCC2=NC1.N: 197, +20
- C=CS(=O)(=O)CCCN → C=CCS(=O)(=O)C=C.N: 277, +69
- CNC(CN)CCl → C=C(CCl)NC.N: 297, +34
- CSC(C)(C)CC(C)N → C/C=C/C(C)(C)SC.N: 308, +49
- C[C@H](CN)[C@H](O)Cl → C=C(C)C(O)Cl.N: 315, +76
- C[C@@](N)(C=O)S[C@@](C)(N)CN → C=C(C=O)SC(C)(N)CN.N: 318, +69